COC(=O)OCBr with 15 partners: lowest computed barriers found (gas phase, no zero-point energy; relative to separate molecules; products apart, ions in contact; closed-shell steps only; from a machine-learned potential, ±0.7 kcal/mol)

| partner | products | barrier (kcal/mol) | reaction energy (kcal/mol) |
|---|---|---|---|
| ethanol | CCOC(O)(OC)OCBr | 41.8 | 1.7 |
| pyrrole | COC(O)(OCBr)n1cccc1 | 54.6 | 6.1 |
| isoprene | COC1(OCBr)CC(C)=CCO1 | 43.5 | -6.9 |
| nitric acid | Br.C=O.COC(=O)O[N+](=O)[O-] | 49.6 | 26.3 |
| hydrazine | COC(=O)OC[NH2+]N.[Br-] | 26.8 | -8.7 |
| hydrogen bromide | COC(O)(Br)OCBr | 18.8 | 10.8 |
| 2-methoxybutadiene | C=C(CCC(Br)OC(=O)OC)OC | 85.9 | -25.5 |
| water | COC(O)(O)OCBr | 42.6 | 4.8 |
| cyclopentadiene | COC(=O)OC[C@@H]1C=CC[C@@H]1Br | 46.4 | -22.8 |
| methanethiol | COC(O)(OCBr)SC | 44.1 | 7.3 |
| hydrogen chloride | COC(O)(Cl)OCBr | 23.1 | 12.4 |
| hydroxylamine | COC(O)(NO)OCBr | 40.7 | 1.5 |
| phosphaethene | COPCC(=O)OCBr | 39.0 | -30.2 |
| 1-methoxybutadiene | CO[C@@H]1C=CCO[C@]1(OC)OCBr | 50.1 | 3.4 |
| hydrazoic acid | COC(O)(N=[N+]=[N-])OCBr | 33.8 | 6.5 |